Computed reactions and their energies (gas phase, no zero-point energy; products apart; closed-shell steps only; ±2 kJ/mol)

Reactant: CC[C@H](C[C@@H](N)[C@H](C)[SiH3])OC
Product: CC/C=C\[C@@H](N)[C@H](C)[SiH3].CO
Reaction energy: 76 kJ/mol

Reactant: CC[C@H](C[C@@H](N)[C@H](C)[SiH3])OC
Product: CCCC[C@@H](N)[C@H](C)[SiH2]OC
Reaction energy: -158 kJ/mol

Reactant: CC[C@H](C[C@@H](N)[C@H](C)[SiH3])OC
Product: CCC(CC=N)OC.CC[SiH3]
Reaction energy: 72 kJ/mol


Reactant: COC(N)C/C(Cl)=C/S
Product: C=C(Cl)CS.COC=N
Reaction energy: 55 kJ/mol

Reactant: COC(N)C/C(Cl)=C/S
Product: CO.N=CC/C(Cl)=C/S
Reaction energy: 70 kJ/mol

Reactant: COC(N)C/C(Cl)=C/S
Product: CO/C=C/C(Cl)=C/S.N
Reaction energy: 62 kJ/mol

Reactant: COC(N)C/C(Cl)=C/S
Product: COC(N)/C=C(\Cl)C=S.[H][H]
Reaction energy: 144 kJ/mol


Reactant: CNCOC(O)O
Product: CNCO.O=CO
Reaction energy: 13 kJ/mol

Reactant: CNCOC(O)O
Product: CNCOC=O.O
Reaction energy: -8 kJ/mol


Reactant: C=CSN(O)C(=C)N
Product: N/C(CCC=S)=N/O
Reaction energy: -118 kJ/mol

Reactant: C=CSN(O)C(=C)N
Product: C=C(N)N([O-])/[S+]=C\C
Reaction energy: 84 kJ/mol

Reactant: C=CSN(O)C(=C)N
Product: C=C(N)N=O.CC=S
Reaction energy: 36 kJ/mol


Reactant: C=CCC/C(O[BH2-]C)=[S+]/C
Product: C=CCCC(OBC)SC
Reaction energy: -131 kJ/mol


Reactant: C=C(C=O)ONCC
Product: CC(=O)C=O.CC=N
Reaction energy: -127 kJ/mol

Reactant: C=C(C=O)ONCC
Product: C=C(C=O)OC(C)N
Reaction energy: -152 kJ/mol


Reactant: C=C1SC1(O)N(C=O)OC
Product: C=C1SC1=O.CO/N=C/O
Reaction energy: 72 kJ/mol

Reactant: C=C1SC1(O)N(C=O)OC
Product: C=C1OC=[N+](OC)C1(O)[S-]
Reaction energy: 67 kJ/mol

Reactant: C=C1SC1(O)N(C=O)OC
Product: C=C(S)/C(O)=N\C=O.C=O
Reaction energy: -144 kJ/mol


Reactant: COPCCNCN
Product: C=CNCN.COP
Reaction energy: 91 kJ/mol

Reactant: COPCCNCN
Product: C=N.COPCCN
Reaction energy: 77 kJ/mol

Reactant: COPCCNCN
Product: C=NCCPOC.N
Reaction energy: 48 kJ/mol

Reactant: COPCCNCN
Product: C=O.NCNCCP
Reaction energy: 111 kJ/mol

Reactant: COPCCNCN
Product: C=NCN.COPC
Reaction energy: 73 kJ/mol


Reactant: C=C1[C@H](C)[C@@H]1N=N
Product: CC1=CC1C.N#N
Reaction energy: -190 kJ/mol

Reactant: C=C1[C@H](C)[C@@H]1N=N
Product: C=CC(=C)/C=N\N
Reaction energy: -116 kJ/mol

Reactant: C=C1[C@H](C)[C@@H]1N=N
Product: C/C=C1/C=NNC1
Reaction energy: -187 kJ/mol

Reactant: C=C1[C@H](C)[C@@H]1N=N
Product: C=CC(C)C=[N+]=[N-]
Reaction energy: -104 kJ/mol

Reactant: C=C1[C@H](C)[C@@H]1N=N
Product: C=CC(=C)/C=N/N
Reaction energy: -122 kJ/mol

Reactant: C=C1[C@H](C)[C@@H]1N=N
Product: C#CC(C)/C=N/N
Reaction energy: -52 kJ/mol

Reactant: C=C1[C@H](C)[C@@H]1N=N
Product: C#CC(C)/C=N\N
Reaction energy: -52 kJ/mol


Reactant: C#CC(=C=C(C)F)C(C)CC
Product: C=C=C=C=C(C)F.C=CCC
Reaction energy: 125 kJ/mol

Reactant: C#CC(=C=C(C)F)C(C)CC
Product: C#C/C(=C\C(=C)F)C(C)CC
Reaction energy: -64 kJ/mol

Reactant: C#CC(=C=C(C)F)C(C)CC
Product: C=C1C(=C=C(C)F)C1(C)CC
Reaction energy: 43 kJ/mol


Reactant: CNC(C)(C)CCN
Product: C=C(C)CCN.CN
Reaction energy: 77 kJ/mol

Reactant: CNC(C)(C)CCN
Product: C=CC(C)(C)NC.N
Reaction energy: 61 kJ/mol

Reactant: CNC(C)(C)CCN
Product: C=N.CNC(C)(C)C
Reaction energy: 88 kJ/mol

Reactant: CNC(C)(C)CCN
Product: CCN.CN=C(C)C
Reaction energy: 60 kJ/mol

Reactant: CNC(C)(C)CCN
Product: C.C/N=C(\C)CCN
Reaction energy: 43 kJ/mol

Reactant: CNC(C)(C)CCN
Product: CNCCC(C)NC
Reaction energy: 34 kJ/mol


Reactant: C[C@]1(C#N)O[C@H](O)CP1
Product: CC(O)(C#N)PCC=O
Reaction energy: 42 kJ/mol

Reactant: C[C@]1(C#N)O[C@H](O)CP1
Product: C/C(C#N)=P/CC(O)O
Reaction energy: 20 kJ/mol

Reactant: C[C@]1(C#N)O[C@H](O)CP1
Product: C/C(C#N)=P\CC(O)O
Reaction energy: 31 kJ/mol

Reactant: C[C@]1(C#N)O[C@H](O)CP1
Product: CC1(C#N)OC=CP1.O
Reaction energy: 73 kJ/mol

Reactant: C[C@]1(C#N)O[C@H](O)CP1
Product: CC(O)(C#N)P/C=C/O
Reaction energy: 64 kJ/mol

Reactant: C[C@]1(C#N)O[C@H](O)CP1
Product: CC(=C=N)PCC(=O)O
Reaction energy: 14 kJ/mol